Loss of ethanol: 8 computed examples (gas phase, no zero-point energy; products apart; closed-shell steps only; from a machine-learned potential)

(barrier, reaction energy; kcal/mol)
CCOP(N)OC>>CCO.COP=N  53.2 ± 0.5  34.9 ± 0.5
CCOC(=O)OO>>CCO.O=C1OO1  59.6 ± 0.3  33.6 ± 0.3
CCON(CN)C(C)CC>>CC/C(C)=N/CN.CCO  61.0 ± 0.7  -21.0 ± 0.7
CCON(CN)C(C)CC>>CC/C(C)=N\CN.CCO  62.5 ± 0.8  -20.6 ± 0.7
CCON(CN)C(C)CC>>CCC(C)/N=C\N.CCO  63.2 ± 0.7  -28.0 ± 0.7
C[C@H](O)[Si@@](C)(ON)C1=CN1>>C/[Si](ON)=C1C=N/1.CCO  64.2 ± 0.7  38.5 ± 0.7
C=C[C@]1(OCC)N[C@H]1CN>>C=CC1=NC1CN.CCO  66.1 ± 0.7  21.7 ± 0.7
CCOSC(C)OCC>>C=CSOCC.CCO  72.0 ± 0.6  16.6 ± 0.6